Easiest reactions found, calculated (electronic energies, gas phase; reactants and products apart)

CC=C=C(O)C#N

| product | reaction energy (kcal/mol) | barrier (kcal/mol) |
|---|---|---|
| C/C=C/C(=O)C#N | -25.4 ± 0.5 | 49.2 ± 0.5 |
| C/C=C\C(=O)C#N | -21.6 ± 0.5 | 51.4 ± 0.5 |
| C=CC#CC#N.O | +9.7 ± 0.5 | 71.8 ± 0.5 |
| CC#CC(O)=C=N | +26.5 ± 0.5 | 74.1 ± 0.5 |
| CC=C=C=O.[C-]#[NH+] | +32.4 ± 0.5 | 74.7 ± 0.5 |
| CC=C=C([O-])C#[NH+] | +49.6 ± 0.5 | 81.8 ± 0.5 |

* * *

C/C(O)=C/CN.Cc1o[nH]ooc1Cl

| product | reaction energy (kcal/mol) | barrier (kcal/mol) |
|---|---|---|
| CC(=O)[C@H](CN)[C@]1(Cl)OONO[C@H]1C | -36.6 ± 1.0 | 40.7 ± 1.0 |

* * *

C[BH-]1[SH+]C1C(=O)C(C)C

| product | reaction energy (kcal/mol) | barrier (kcal/mol) |
|---|---|---|
| C[BH-]1SC1C(=[OH+])C(C)C | -0.3 ± 0.6 | 7.4 ± 0.6 |
| CC(C)C(=O)C(C)BS | -15.3 ± 0.6 | 49.0 ± 0.6 |
| C[BH-](C(C)C)C(S)C#[O+] | +37.1 ± 0.7 | 55.7 ± 0.6 |